Lowest calculated barriers found (electronic energies, gas phase; reactants and products apart; closed-shell steps only)

**FB(F)F.S=C=NCc1ccncc1**
* F[B-](F)(F)C(=[SH+])/N=C\c1ccncc1, energy change 73 ± 4 kJ/mol; barrier 283 ± 4 kJ/mol
* F[B-](F)(F)[N+]1=C[C@H]2C=CN=C[C@@H]2C1=S, energy change 89 ± 4 kJ/mol; barrier 312 ± 4 kJ/mol


**C#CCN=C=S.O=[O+][O-]**
* S=C=NCC1=COOO1, energy change -266 ± 3 kJ/mol; barrier 33 ± 3 kJ/mol
* C#CCN1OOOC1=S, energy change -57 ± 3 kJ/mol; barrier 115 ± 3 kJ/mol


**O=CO.S=C=NCCl**
* O=COC(=S)NCCl, energy change -30 ± 2 kJ/mol; barrier 74 ± 2 kJ/mol
* O=CO/C(S)=N\CCl, energy change 25 ± 2 kJ/mol; barrier 109 ± 2 kJ/mol
* OC(O)C(=S)/N=C\Cl, energy change 45 ± 2 kJ/mol; barrier 237 ± 2 kJ/mol
* OCOC(=S)/N=C\Cl, energy change 51 ± 2 kJ/mol; barrier 245 ± 2 kJ/mol


**C=CCN=C=S.CC(=O)O**
* C=CC/N=C(/S)OC(C)=O, energy change 28 ± 3 kJ/mol; barrier 103 ± 3 kJ/mol
* CC(=O)OCCCN=C=S, energy change -67 ± 3 kJ/mol; barrier 165 ± 3 kJ/mol
* C=CC/N=C(/S)OC(=C)O, energy change 126 ± 3 kJ/mol; barrier 205 ± 3 kJ/mol


**CC(=C=C=NN)CO**
* C=O.CC#C/C=N/N, energy change 41 ± 2 kJ/mol; barrier 168 ± 2 kJ/mol
* CC(C#CN=N)CO, energy change 15 ± 2 kJ/mol; barrier 275 ± 2 kJ/mol
* C=O.CC=C=C=NN, energy change 90 ± 2 kJ/mol; barrier 378 ± 2 kJ/mol


**CC(C)=C1OC=C1C(=S)Cl**
* CC(C)=C1SC(Cl)=C1C=O, energy change -77 ± 3 kJ/mol; barrier 123 ± 3 kJ/mol
* C=C(C)C1=C(C(=S)Cl)CO1, energy change -14 ± 3 kJ/mol; barrier 306 ± 3 kJ/mol
* C#CC(=S)Cl.CC(C)=C=O, energy change 118 ± 3 kJ/mol; barrier 317 ± 3 kJ/mol


**CN(C)CN=C=S**
* C[N+]1(C)CN=C1[S-], energy change 109 ± 2 kJ/mol; barrier 112 ± 2 kJ/mol
* CN(C)/C=N/C=S, energy change 21 ± 2 kJ/mol; barrier 249 ± 2 kJ/mol
* CN1CN=C(S)C1, energy change 12 ± 2 kJ/mol; barrier 307 ± 2 kJ/mol


**CP(Br)#[N+]/N=C(\[O-])C#N**
* CP1OC(C#N)=NN1Br, energy change 25 ± 3 kJ/mol; barrier 127 ± 3 kJ/mol
* CN1N=C(C#N)OP1Br, energy change -157 ± 3 kJ/mol; barrier 181 ± 4 kJ/mol